Loss of carbon monoxide, calculated (gas phase, electronic energies; products apart; closed-shell steps only; from a machine-learned potential)

barrier, reaction energy in kJ/mol
- CC(CO)OC(=O)[SiH2]F → CC(CO)O[SiH2]F.[C-]#[O+]: 136 ± 3, -73 ± 3
- N=N[SiH2]C=O → NN=[SiH2].[C-]#[O+]: 156 ± 2, 37 ± 1
- CO[Si](F)(CO)C(C)=O → CO[Si](C)(F)CO.[C-]#[O+]: 215 ± 3, -26 ± 3
- CCP1CCN(N)C1=O → CCP1CCN1N.[C-]#[O+]: 301 ± 3, 131 ± 3
- C#CC(C)C(=C=O)C=O → C#CC(C)C=C=O.[C-]#[O+]: 330 ± 2, 37 ± 2
- CC1(C(N)=C=O)SCN1CO → CC1(C=N)SCN1CO.[C-]#[O+]: 340 ± 3, -11 ± 3